Easiest reactions found, calculated (electronic energies, gas phase; reactants and products apart; closed-shell steps only)

**CC#CCCCN**

| product | barrier (kcal/mol) | reaction energy (kcal/mol) |
|---|---|---|
| C=C=CC.C=CN | 56 ± 1 | 22 ± 1 |
| C=CCC#CC.N | 70 ± 1 | 15 ± 1 |
| C/C=C1/CCCN1 | 81 ± 2 | -26 ± 1 |
| CC1=CCCCN1 | 82 ± 2 | -31 ± 1 |
| C=N.CC#CCC | 106 ± 1 | 22 ± 1 |

* * *

**N[C@H]1NC[C@@H]1S.OB1OCC1=S**

| product | barrier (kcal/mol) | reaction energy (kcal/mol) |
|---|---|---|
| N[C@H]1NC[C@@H]1S[C@@]1(S)COB1O | 19 ± 1 | -24 ± 1 |
| N[C@H]1NC[C@@H]1SB(O)OCC=S | 37 ± 1 | -45 ± 1 |